Computed activation energies (gas phase, electronic energies; closed-shell steps only; from a machine-learned potential, ±0.5 kcal/mol)

product, barrier (kcal/mol)

# Nc1ccc(O)s1
N/C(S)=C/C=C=O	60.4
NC1=CCC(=O)S1	64.4
N=C=CCC(O)=S	85.4
N=C1C=CC(O)S1	91.2

# Nc1cccs1
N=C=C/C=C\S	64.5
[NH2+]=C=C/C=C/[S-]	72.9
N=C1CC=CS1	76.1
NC=C=CC=S	76.2
C=C=CC(N)=S	93.0
N=C1C=CCS1	101.6
N=C=CCC=S	105.6

# CC(=O)Nc1ccc(N)s1
C/C(O)=N\c1ccc(N)s1	42.9
C/C([O-])=N/C1C=CC(=[NH2+])S1	70.9
CC(=O)/N=C1/CC=C(N)S1	74.6
C.Nc1ccc(N=C=O)s1	84.4
CC(=O)/N=C1/C=CC(N)S1	96.8
CC(=O)NC1C=CC(=N)S1	97.1